Lowest calculated barriers found (gas phase, electronic energies; relative to separate molecules; from a machine-learned potential, ±2 kJ/mol)

Reactant: C=CC=C.C=CCF
Product: FCC1CC=CCC1
Barrier: 91 kJ/mol
Reaction energy: -190 kJ/mol

Reactant: C=CC=C.C=CCF
Product: C=CC(C)C/C=C\F
Barrier: 160 kJ/mol
Reaction energy: -98 kJ/mol